Calculated barriers (electronic energies, gas phase; relative to separate molecules; ±0.6 kcal/mol)

reactant: BC(Cl)=C(C)C.CCC(N)CS
product: CC(C)=CCl.CCC(N)C1[BH2-][SH+]1
barrier: 30.2 kcal/mol

reactant: C=Cn1nccn1.CN[SiH2]C#N
product: CN[SiH]=C=NCCn1nccn1
barrier: 52.1 kcal/mol

reactant: C=Cn1nccn1.CN[SiH2]C#N
product: C=CN1N=CC(N=C=[SiH]NC)N1
barrier: 72.5 kcal/mol

reactant: C=Cn1nccn1.CN[SiH2]C#N
product: CN[SiH2]C(=N)C[C]n1nccn1
barrier: 84.7 kcal/mol

reactant: CC(=O)OCCC(=O)C(C)=O
product: CC(=O)C1=CCOC(C)(O)O1
barrier: 43.3 kcal/mol

reactant: CC(=O)OCCC(=O)C(C)=O
product: CC(=O)OC/C=C(/O)C(C)=O
barrier: 71.1 kcal/mol

reactant: CC(=O)OCCC(=O)C(C)=O
product: C=C(O)OCCC(=O)C(C)=O
barrier: 76.1 kcal/mol

reactant: CC(=O)OCCC(=O)C(C)=O
product: C=C=O.CC(=O)C(=O)CCO
barrier: 79.2 kcal/mol

reactant: CC(=O)OCCC(=O)C(C)=O
product: C=O.CC(=O)CC(=O)C(C)=O
barrier: 93.8 kcal/mol

reactant: CC(=O)/N=C(\C)C(C)O
product: C=C(/N=C(/C)O)C(C)O
barrier: 34.8 kcal/mol

reactant: CC(=O)/N=C(\C)C(C)O
product: CC(=O)N/C(C)=C(\C)O
barrier: 69.0 kcal/mol

reactant: CC(=O)/N=C(\C)C(C)O
product: C=C(O)/N=C(\C)C(C)O
barrier: 69.4 kcal/mol

reactant: CC(=O)/N=C(\C)C(C)O
product: CC1=N[C@@H]([C@H](C)O)CO1
barrier: 74.3 kcal/mol

reactant: CC(=O)/N=C(\C)C(C)O
product: C.C=C(N=C=O)C(C)O
barrier: 75.9 kcal/mol

reactant: CC(=O)/N=C(\C)C(C)O
product: C/C=N\C(C)=O.CC=O
barrier: 101.0 kcal/mol